Reactions found by calculation (gas phase, electronic energies; reactants and products apart; closed-shell steps only; ±2 kJ/mol)

FC#C[C:2]#C[OH:1].OCC1(Br)[CH:3]=[CH:4]1 → OC[C@@]1(Br)[C@H:3]([C:2](=C=[O:1])C#CF)[CH2:4]1 (addition): broken O1–H5; formed C2–C3, H5–C4; Ea = 55 kJ/mol; energy change -306 kJ/mol

BrC1(C[OH:3])C=C1.O[C:1]#CC#[C:2]F → O[CH:1]=C=C=[C:2](F)[O:3]CC1(Br)C=C1 (addition): broken O3–H4; formed C1–H4, C2–O3; Ea = 151 kJ/mol; energy change -185 kJ/mol


[SiH3]C1=C[CH:2]([F:1])[CH2:3]C1 → [FH:1].[SiH3]C1=C[CH:2]=[CH:3]C1 (loss of hydrogen fluoride): broken F1–C2, C3–H4; formed F1–H4; Ea = 231 kJ/mol; energy change 36 kJ/mol

[SiH3]C1=C[CH:2]([F:1])C[CH2:3]1 → [FH:1].[SiH3]C1=[CH:3]C[CH:2]=C1 (loss of hydrogen fluoride): broken F1–C2, C3–H4; formed F1–H4; Ea = 244 kJ/mol; energy change 40 kJ/mol

[SiH3]C1=[CH:3][CH:2]([F:1])CC1 → [FH:1].[SiH3]C1=[C:3]=[CH:2]CC1 (loss of hydrogen fluoride): broken F1–C2, C3–H4; formed F1–H4; Ea = 324 kJ/mol; energy change 314 kJ/mol

F[CH:1]1C=C([SiH3])[CH2:2][CH2:3]1 → F/[CH:1]=C/C([SiH3])=[CH:2]\[CH3:3] (rearrangement): broken C1–C3, C2–H4; formed C3–H4; Ea = 364 kJ/mol; energy change 71 kJ/mol

F[CH:1]1[CH:2]=C([SiH3])[CH2:3][CH2:4]1 → F[C:1]([CH2:2]C([SiH3])=[CH2:3])=[CH2:4] (rearrangement): broken C1–H5, C3–C4; formed C2–H5; Ea = 379 kJ/mol; energy change 78 kJ/mol